Loss of hydrogen fluoride, calculated reaction energy and barrier (gas phase, electronic energies; reactants and products apart; closed-shell steps only; ±3 kJ/mol)

(reaction energy, barrier; kJ/mol)
- C/C(O)=C(/O)F.NC1COOC1 → CC(O)=C=O.F.NC1COOC1: +76, 59
- C=C1OCNNC1(C)F → C=C1OCNN=C1C.F: +16, 159
- CNC(F)/C=C(/C)N=N → CN/C=C\C(C)=[N+]=[N-].F: +44, 161
- N/C(S)=C/OC(N)F → F.N=CO/C=C(/N)S: +50, 163
- C[C@@]1(F)C=CNC[C@H]1O → CC1=C(O)CNC=C1.F: +58, 203
- CO/C(C)=C(\C=O)CF → C=C(C=O)C(=C)OC.F: +42, 213
- CCSC(C)(F)CC → C=C(CC)SCC.F: +63, 216
- FC1CCNB1SS → F.SSB1C=CCN1: +22, 229
- FCC1=CC[C@@H](F)[C@]12CS2 → F.FCC1=CC=CC12CS2: +38, 250
- C[C@@H]1S[C@H](F)[C@H]1O → CC1SC=C1O.F: +62, 256
- CC(F)CC#CN(C)C → C=CCC#CN(C)C.F: +76, 261
- F[C@@H]1CC[C@@](Br)(OC#CS)C1 → F.SC#COC1(Br)CC=CC1: +59, 264
- CC1=NCSC1CF → C=C1SCN=C1C.F: +24, 265
- CB[C@@H](F)[C@H](F)ON → CB/C=C(/F)ON.F: +25, 289
- NC1CCC=NC1(F)F → F.NC1=C(F)N=CCC1: +76, 308